Calculated reactions, lowest barriers found (gas phase, no zero-point energy; relative to separate molecules; machine-learned potential, ±0.6 kcal/mol)

CC(=O)/C=C/C1CO1.[SiH4]

| product | reaction energy (kcal/mol) | barrier (kcal/mol) |
|---|---|---|
| C/C(=C/CC1CO1)O[SiH3] | -39.3 | 27.4 |
| C[C@H](/C=C/[C@H]1CO1)O[SiH3] | -35.3 | 36.4 |
| C/C(O)=C/[C@H]([SiH3])[C@H]1CO1 | -20.9 | 37.8 |
| CC(=O)[C@H]([SiH3])C[C@@H]1CO1 | -28.3 | 45.6 |